Calculated reactions, lowest barriers found (gas phase, no zero-point energy; products apart; closed-shell steps only)

# CO/N=C1\C=CC(Br)C(=S)O1
  CO/N=c1\ccc(Br)c(S)o1   energy change 9 ± 3 kJ/mol, barrier 242 ± 3 kJ/mol  ([1,3] hydrogen shift)
  CON=C=C/C=C\Br.O=C=S   energy change 54 ± 3 kJ/mol, barrier 245 ± 3 kJ/mol  (retro-[4+2] cycloaddition)
  CON=C=C[C@H]1SC(=O)[C@H]1Br   energy change 70 ± 3 kJ/mol, barrier 254 ± 3 kJ/mol  ([3,3] sigmatropic shift)
  CO/N=C(O)\C=C/C(Br)=C=S   energy change 85 ± 3 kJ/mol, barrier 290 ± 3 kJ/mol
  OC/N=C1\C=CC(Br)C(=S)O1   energy change -138 ± 3 kJ/mol, barrier 363 ± 9 kJ/mol

# CC1=NCSN(C)N1
  C/N=S1\CN1C(C)=N   energy change 131 ± 2 kJ/mol, barrier 149 ± 3 kJ/mol  ([2,3] sigmatropic shift)
  C=NC(C)=N.CN=S   energy change 133 ± 9 kJ/mol, barrier 192 ± 3 kJ/mol  (retro-[4+2] cycloaddition)
  C=C1NCSN(C)N1   energy change 78 ± 2 kJ/mol, barrier 279 ± 2 kJ/mol  ([1,3] hydrogen shift)